Computed reactions and their energies (electronic energies, gas phase; reactants and products apart; closed-shell steps only; from a machine-learned potential)

**C=C=O.C=COC(=O)C(=O)O**
1. C=COC(=O)C1(O)O[C]CO1; reaction energy 153 ± 2 kJ/mol

* * *

**C=C=C(C(C)=O)C(C)Br**
1. C#C/C(=C(/C)O)C(C)Br; reaction energy 34 ± 3 kJ/mol
2. Br.C#C/C(=C\C)C(C)=O; reaction energy 85 ± 3 kJ/mol
3. Br.C=C=C(C=C)C(C)=O; reaction energy 90 ± 3 kJ/mol
4. C=C=O.CC#CC(C)Br; reaction energy 129 ± 3 kJ/mol

* * *

**CC([O-])SO[S+]=O**
1. CC(=O)SOSO; reaction energy -243 ± 9 kJ/mol

* * *

**CC1(N)CC1=C=O**
1. CC(=N)CC=C=O; reaction energy -91 ± 2 kJ/mol
2. CC(=N)CC#CO; reaction energy 35 ± 2 kJ/mol
3. C=C(N)CC#CO; reaction energy 52 ± 2 kJ/mol

* * *

**C=C(Br)C(C)N**
1. C=C(N)C(C)Br; reaction energy -28 ± 2 kJ/mol
2. Br.C#CC(C)N; reaction energy 142 ± 2 kJ/mol
3. Br.C=C=C(C)N; reaction energy 125 ± 2 kJ/mol
4. C[C@H]1N[C@@]1(C)Br; reaction energy 36 ± 2 kJ/mol
5. C[C@]1(Br)C[C@@H]1N; reaction energy 31 ± 2 kJ/mol
6. C=CBr.CC=N; reaction energy 94 ± 2 kJ/mol

* * *

**C/C(F)=C/CO**
1. C=C=CCO.F; reaction energy 118 ± 2 kJ/mol
2. C=C=C(C)F.O; reaction energy 115 ± 2 kJ/mol
3. C=CC(=C)F.O; reaction energy 45 ± 2 kJ/mol
4. C[C@H](F)[C@H]1CO1; reaction energy 51 ± 2 kJ/mol
5. C=C(C)F.C=O; reaction energy 79 ± 2 kJ/mol

* * *

**C[C@]1(N)C[C@@]1(C)[C@H]([SiH3])S**
1. C/C(=C/[SiH3])C(C)(N)CS; reaction energy -30 ± 3 kJ/mol
2. C[C@]1([NH3+])[CH-][C@@]1(C)[C@H]([SiH3])S; reaction energy 282 ± 3 kJ/mol
3. CC(=N)C[C@@H](C)[C@H]([SiH3])S; reaction energy -48 ± 3 kJ/mol
4. C[C@@H]1C[C@@]1(C)[C@@H](S)[SiH2]N; reaction energy -106 ± 3 kJ/mol

* * *

**C[CH+][C@H]1C[C@H]1C**
1. [CH2+][C@@H]1[C@H](C)[C@@H]1C; reaction energy 30 ± 1 kJ/mol

* * *

**CP1COC1=S.Cc1cc(=S)n(N)o1**
1. C=C1ON(N)C(=S)[C@H]1S[C@H]1OCP1C; reaction energy 50 ± 4 kJ/mol

* * *

**O=C1CC(=C=S)CO1**
1. C=C1CC(=O)OC1=S; reaction energy -62 ± 2 kJ/mol
2. C=C1CC1=S.O=C=O; reaction energy 91 ± 2 kJ/mol
3. O=C1CC(C=S)=CO1; reaction energy -44 ± 2 kJ/mol
4. OC1=CC(=C=S)CO1; reaction energy 82 ± 2 kJ/mol
5. O=C=CC(=C=S)CO; reaction energy 119 ± 2 kJ/mol
6. O=CCC(=C=S)C=O; reaction energy 57 ± 2 kJ/mol
7. C=C=C=S.C=O.[C-]#[O+]; reaction energy 256 ± 2 kJ/mol
8. O=C1OCC2=C(S)C12; reaction energy 179 ± 2 kJ/mol

* * *

**C/C=C(/C)CF.CP1C=NC1Cl**
1. CC[C@](C)(CF)[C@@H]1N=C(Cl)P1C; reaction energy -132 ± 4 kJ/mol

* * *

**C=C[C@](C)(Br)[C@H](C)CS**
1. Br.C=CC(=C)C(C)CS; reaction energy 78 ± 3 kJ/mol
2. C[C@H]1SC[C@@H](C)[C@@]1(C)Br; reaction energy -95 ± 3 kJ/mol
3. C[C@@H]1CS[C@@H](C)[C@]1(C)Br; reaction energy -91 ± 3 kJ/mol
4. C[C@@H]1CSCC[C@]1(C)Br; reaction energy -99 ± 3 kJ/mol
5. Br.C=C=C(C)C(C)CS; reaction energy 127 ± 3 kJ/mol
6. C/C=C(\C)Br.C=CCS; reaction energy 101 ± 3 kJ/mol
7. C=CC(C)(Br)CC.C=S; reaction energy 111 ± 3 kJ/mol